[3,3] sigmatropic shift, calculated barrier and reaction energy (electronic energies, gas phase; closed-shell steps only; machine-learned potential)

(barrier, reaction energy; kcal/mol)
- C#COC(=C=C)C(C)(C)C=C → C=CC(C)(C)C#CCC=C=O: 19.2 ± 0.5, -41.2 ± 0.4
- C=C=C(N)N(C)O/C=C/C → C=C(/C(N)=N\C)C(C)C=O: 12.3 ± 0.7, -72.8 ± 0.7
- C=C=C=NOC(=O)OCO → C=C(C#N)OC(=O)OCO: 20.8 ± 0.7, -70.0 ± 0.7
- CC1=CCC(OCC#CBr)=C1 → C=C=C(Br)C1C(=O)CC=C1C: 26.9 ± 0.8, -28.4 ± 0.8
- CC(C=O)(N=O)OC#N → C/C(C=O)=N/ON=C=O: 36.8 ± 2.1, 5.8 ± 0.7
- CC(C=O)(N=O)OC#N → C/C(C=O)=N\ON=C=O: 35.8 ± 2.1, 1.4 ± 0.7
- C=NOC(=C=O)OCO[SiH3] → O=NCOC#COCO[SiH3]: 60.9 ± 0.8, 45.2 ± 0.7
- C=CCC/C=C/F → C=CCC(F)C=C: 35.7 ± 0.5, -1.7 ± 0.5
- C=CC[SiH2]S(C)(=O)=O → C=CCOS(C)(=O)=[SiH2]: 65.5 ± 0.6, 49.5 ± 0.6
- Cc1c[nH][nH]c1=S → CC1(C=N)SC1=N: 63.1 ± 2.2, 13.2 ± 0.5
- C=NCC(C)C=O → C=NCO/C=C/C: 48.8 ± 0.5, 15.3 ± 0.5
- C=C1[C@H](C)[C@H]1OC(=O)N=O → CC1C=C1COC(=O)N=O: 50.8 ± 2.1, 12.8 ± 2.1